Isomers by computed energy, kJ/mol (electronic energies, gas phase; best shapes found; ±3 kJ/mol)

C1=N[C@@H]2C[C@H]1SNO2 < O=NSC1CC=NC1 < O=NC1CC=NCS1 < [C-]#[N+]CC(C)SN=O < C=NC(CC=S)N=O < O=NC/C=N\CC=S
0, 4, 29, 68, 119, 128

C[C@@H]1CO[C@@](C)(NS)C1 < C/C(CC(C)CO)=N/S < C=C(C)CC(C)(O)NS < C=C(CC(C)CO)NS
0, 19, 33, 49

CO[C@@H]1NC(C)=C[C@H]1C < C/C=C1/N[C@@H](OC)[C@@H]1C < CC#C[C@@H](C)[C@@H](N)OC < CC#C[C@H](OC)[C@@H](C)N
0, 91, 110, 126

C[C@]1(F)CP2C=C[C@H](CN2)S1 < C#C[C@@H]1CNPC[C@](C)(F)S1 < CC1(F)CPN2C[C-]3C(C2)[S+]31
0, 152, 289

CCC1C[BH-](C#[O+])S1 < CCC1CBC(=O)S1 < CCC(=S)C[BH2-]C#[O+] < CCC1CB=C(O)S1
0, 25, 48, 258

C=C(C)C(C)=C=CC=N < CC(C)=C(C)C#CC=N < CC(=C=C=C=N)C(C)C < CC(C)=C(C)/C=C1C=N\1
0, 6, 69, 103